Lowest calculated barriers found (gas phase, no zero-point energy; reactants and products apart; closed-shell steps only; from a machine-learned potential)

{"reactant": "FC1CCN1", "reactions_kcal_mol": [{"product": "C1=NCC1.F", "barrier": 45.6, "reaction_energy": 15.5, "error": 0.3, "type": "loss of hydrogen fluoride"}, {"product": "C1=CNC1.F", "barrier": 49.0, "reaction_energy": 24.2, "error": 0.3, "type": "loss of hydrogen fluoride"}, {"product": "C1=[NH+][CH-]C1.F", "barrier": 52.8, "reaction_energy": 56.2, "error": 0.4, "type": "loss of hydrogen fluoride"}, {"product": "C=C.N=CF", "barrier": 66.1, "reaction_energy": 11.1, "error": 2.0, "type": "retro-[2+2] cycloaddition"}]}
{"reactant": "C#CC(=C)[C@H]1C[C@H]1F", "reactions_kcal_mol": [{"product": "C#C/C(C)=C/C=C\\F", "barrier": 57.8, "reaction_energy": -15.5, "error": 2.1}]}
{"reactant": "C#CC1(C)CCN(C)N1", "reactions_kcal_mol": [{"product": "C#CC(C)(N)CCN=C", "barrier": 69.2, "reaction_energy": -10.6, "error": 2.1}, {"product": "C#CC1(C)C[CH-]N(C)[NH2+]1", "barrier": 83.8, "reaction_energy": 73.5, "error": 0.6, "type": "hydrogen shift"}, {"product": "C=C1[C@H]2CN(C)N[C@@]12C", "barrier": 101.0, "reaction_energy": 4.7, "error": 0.7}]}
{"reactant": "C=C(Br)N(C)NCC", "reactions_kcal_mol": [{"product": "C/N=C(/C)Br.CC=N", "barrier": 35.6, "reaction_energy": -18.5, "error": 0.6}, {"product": "C/N=C(\\C)Br.CC=N", "barrier": 47.7, "reaction_energy": -11.5, "error": 0.7}]}
{"reactant": "CC(=N)OCO.O=C=CC(=S)Cl", "reactions_kcal_mol": [{"product": "C=C(N/C(O)=C/C(=S)Cl)OCO", "barrier": 33.9, "reaction_energy": -0.3, "error": 0.9, "type": "addition"}, {"product": "CC(=N)OCOC(=O)CC(=S)Cl", "barrier": 42.5, "reaction_energy": -24.2, "error": 0.9, "type": "addition"}]}
{"reactant": "CCN[Si](C)(C)/C=N/C", "reactions_kcal_mol": [{"product": "C/N=C/[Si](C)(C)N.C=C", "barrier": 73.9, "reaction_energy": 18.1, "error": 0.6, "type": "loss of ethylene"}, {"product": "C.CC/N=[Si](C)/C=N/C", "barrier": 82.7, "reaction_energy": 47.2, "error": 0.6, "type": "loss of methane"}, {"product": "C.CC/N=[Si](C)\\C=N\\C", "barrier": 85.9, "reaction_energy": 48.2, "error": 0.6, "type": "loss of methane"}, {"product": "C.C=N[Si](C)(C)/C=N/C", "barrier": 87.7, "reaction_energy": 22.0, "error": 2.1, "type": "loss of methane"}, {"product": "CNC1CCN[Si]1(C)C", "barrier": 92.6, "reaction_energy": -8.3, "error": 0.7}, {"product": "C.C=N/C=[Si](/C)NCC", "barrier": 93.5, "reaction_energy": 44.5, "error": 0.6, "type": "loss of methane"}]}